[1,4] hydrogen shift, calculated barrier and reaction energy (gas phase, electronic energies; closed-shell steps only)

(barrier, reaction energy; kcal/mol)
O=C1C=NC1CS | O=C1C=[NH+]C1C[S-] | 33.3 ± 0.6 | 30.2 ± 0.5
C=C1CCCN1N | CC1=[N+]([NH-])CCC1 | 40.0 ± 0.5 | 8.5 ± 0.5
N=C=C(N)C(F)=C=S | N=C(C#[NH+])/C(F)=C/[S-] | 45.0 ± 2.1 | 14.3 ± 2.1
C=C1CSSC1(C)N=O | C=C1C=[S+]SC1(C)N[O-] | 45.7 ± 0.7 | 23.3 ± 2.1
C=CO[SiH2]C(=C)SC=C | C=CSC(=C)[SiH-]/[O+]=C\C | 53.6 ± 0.6 | 45.9 ± 0.6
CCC1=CN(C)N(C)[SiH2]1 | [CH2-][N+]1=CC(CC)[SiH2]N1C | 77.7 ± 0.7 | 35.2 ± 0.6